Calculated reaction energies (gas phase, electronic energies; products apart; ±0.5 kcal/mol)

reaction, reaction energy (kcal/mol)
O/C(Br)=C1/C=NC1 >> Br.O=C=C1C=NC1  +12.2
O/C(Br)=C1/C=NC1 >> O=C(Br)C1=CNC1  -17.3